[R]c1ccco1 with silane (addition): computed barriers for 7 substituents R (electronic energies, gas phase; relative to separate molecules; closed-shell steps only; lowest routes found; from a machine-learned potential, ±3 kJ/mol)

R = 2-furyl: [SiH4].c1coc(-c2ccco2)c1 → [SiH3]C1C=C(c2ccco2)OC1

| R | barrier (kJ/mol) | reaction energy (kJ/mol) |
|---|---|---|
| 2-furyl | 285 | -46 |
| methoxycarbonyl | 286 | -36 |
| hydroxymethyl | 288 | -47 |
| trifluoromethyl | 289 | -44 |
| 2-oxopropyl | 290 | -45 |
| cyclobutyl | 290 | -44 |
| dihydroxyboryl | 295 | -28 |